Isomers, calculated energies in kcal/mol (gas phase, no zero-point energy; best shapes found; ±0.6 kcal/mol)

isomer,energy
O=COOC(=O)N=O,0.0
O=CC(=O)OON=O,7.5
O=NOC1OOC1=O,14.2

---

isomer,energy
C=NC(C)(C)CCN,0.0
CN1NCCC1(C)C,9.1
C=C(C)CCNNC,24.9
CN1[NH2+]C[CH-]C1(C)C,81.7